Isomers by computed energy, eV (gas phase, no zero-point energy; best shapes found; machine-learned potential, ±0.04 eV)

| isomer | energy |
|---|---|
| CS(=O)(=O)[C@@H]1C[C@@H]1/C=C/CC(=O)O | 0.00 |
| CS1(=O)=CCC=CC(CC(=O)O)O1 | 1.43 |
| C=S1(=O)OC(CCC(=O)O)C2CC21 | 1.56 |